Computed activation energies (electronic energies, gas phase; relative to separate molecules; closed-shell steps only; from a machine-learned potential)

**C=C1[C@@H](CCCC)O[C@@]1(C)F**

| product | barrier (kJ/mol) | kind |
|---|---|---|
| CCCCC1OC(C)=C1CF | 238 ± 3 | [1,3] shift of a group |
| C=C(/C=C/CCC)C(C)(O)F | 256 ± 3 |  |
| C=C=CCCCC.CC(=O)F | 260 ± 3 | retro-[2+2] cycloaddition |
| C=C(/C=C\CCC)C(C)(O)F | 261 ± 3 |  |
| C=CCC.CC1=COC1(C)F | 275 ± 3 |  |
| C=C(F)C(=C)C(O)CCCC | 291 ± 3 |  |

**C=CC(Cl)N=C.N#COC(=O)F**

| product | barrier (kJ/mol) | kind |
|---|---|---|
| C=C/C(Cl)=N/CC(=N)OC(=O)F | 135 ± 4 | addition |
| C=C/C(Cl)=N/CC(O)(F)OC#N | 173 ± 4 | addition |
| C=N[C@@H](Cl)[C@@H](C#N)COC(=O)F | 199 ± 4 |  |
| C=N/C(Cl)=C/COC(F)OC#N | 200 ± 4 | addition |

**N#C[C@@]12CN1[C@H](Cl)CN2**

| product | barrier (kJ/mol) | kind |
|---|---|---|
| Cl.N#CC1=[NH+][CH-]C=NC1 | 106 ± 3 | loss of hydrogen chloride |
| N#CC1(CCl)N=CCN1 | 260 ± 3 |  |
| N#CC1=NCC(Cl)NC1 | 333 ± 3 |  |
| N=C=C1CN=C(Cl)CN1 | 351 ± 3 |  |

**CC12BCN(CCC1)O2**

| product | barrier (kJ/mol) | kind |
|---|---|---|
| CC12CCC=NC[BH-]1[OH+]2 | 231 ± 9 |  |
| C=C1BCN(O)CCC1 | 305 ± 3 |  |
| CCCC1(C)BC=NO1 | 420 ± 3 |  |

**[BH3-][NH2+]CCC#N**

| product | barrier (kJ/mol) | kind |
|---|---|---|
| C=C=N.[BH3-][NH+]=C | 271 ± 2 |  |
| [BH3-][NH2+]CC=C=N | 388 ± 2 |  |
| C=CC#N.[BH3-][NH3+] | 407 ± 2 |  |
| [BH3-][NH2+]C1CC1=N | 498 ± 2 |  |

**C/N=C(/C)CS.CNCP**

| product | barrier (kJ/mol) | kind |
|---|---|---|
| CNC(C)(CS)N(C)CP | 190 ± 3 | addition |